Lowest calculated barriers found (electronic energies, gas phase; reactants and products apart)

# NN.O=CC(F)(F)F
- NNC(O)C(F)(F)F: barrier 20 ± 1 kcal/mol, reaction energy -24 ± 1 kcal/mol
- FC(F)F.NNC=O: barrier 51 ± 1 kcal/mol, reaction energy -23 ± 1 kcal/mol

---

# Nc1ccccc1.O=CC(F)F
- OC(Nc1ccccc1)C(F)F: barrier 23 ± 1 kcal/mol, reaction energy -19 ± 1 kcal/mol
- N[C@@]12C=C[C@@H](C=C1)[C@H](C(F)F)O2: barrier 25 ± 1 kcal/mol, reaction energy +13 ± 1 kcal/mol
- NC1=C[C@H]2C=C[C@@H]1O[C@@H]2C(F)F: barrier 37 ± 1 kcal/mol, reaction energy +15 ± 1 kcal/mol
- NC1=CC(C(F)(F)C=O)C=CC1: barrier 69 ± 1 kcal/mol, reaction energy +5 ± 1 kcal/mol
- NC1=C=CC=C[C@H]1[C@@H](O)C(F)F: barrier 80 ± 1 kcal/mol, reaction energy +49 ± 1 kcal/mol

---

# C#N.OB(O)c1ccco1
- OB(O)[C@]12C=C[C@H](N=C1)O2: barrier 40 ± 1 kcal/mol, reaction energy +19 ± 1 kcal/mol
- N#CC1(B(O)O)C=CCO1: barrier 51 ± 1 kcal/mol, reaction energy +1 ± 1 kcal/mol
- N=COB(O)c1ccco1: barrier 60 ± 1 kcal/mol, reaction energy -8 ± 1 kcal/mol
- [C-]#[N+]C1CC=C(B(O)O)O1: barrier 66 ± 1 kcal/mol, reaction energy +14 ± 1 kcal/mol
- OB(O)C1=C[C@H]2C=N[C@H]2O1: barrier 81 ± 1 kcal/mol, reaction energy +20 ± 1 kcal/mol

---

# Cl.O=Cc1cccs1
- OC(Cl)c1cccs1: barrier 19 ± 1 kcal/mol, reaction energy -5 ± 1 kcal/mol
- O=CC1(Cl)C=CCS1: barrier 42 ± 1 kcal/mol, reaction energy +9 ± 1 kcal/mol
- O=C[C@H]1SC=C[C@@H]1Cl: barrier 42 ± 1 kcal/mol, reaction energy +7 ± 1 kcal/mol
- O=C[C@H]1C=C[C@H](Cl)S1: barrier 43 ± 1 kcal/mol, reaction energy +10 ± 1 kcal/mol
- O=CC1=CCC(Cl)S1: barrier 43 ± 1 kcal/mol, reaction energy +5 ± 1 kcal/mol

---

# CCC(C#N)(NS)SC
- CCC1(SC)[C]NSN1: barrier 48 ± 1 kcal/mol, reaction energy +36 ± 1 kcal/mol
- C=S.CCC(=C=N)NS: barrier 55 ± 1 kcal/mol, reaction energy +54 ± 1 kcal/mol
- CCC(=C=N)SC.N=S: barrier 55 ± 1 kcal/mol, reaction energy +57 ± 2 kcal/mol
- CC/C(C#N)=N/S.CS: barrier 62 ± 1 kcal/mol, reaction energy +14 ± 1 kcal/mol
- CCC(S)(C#N)NSC: barrier 63 ± 1 kcal/mol, reaction energy 0 ± 1 kcal/mol

---

# FCC1(P)CN=CSN1
- C=NC=S.N=C(P)CF: barrier 44 ± 1 kcal/mol, reaction energy +29 ± 1 kcal/mol
- FC[C@]12CN[C@H](P1)SN2: barrier 50 ± 1 kcal/mol, reaction energy +2 ± 1 kcal/mol
- C=NCSNC(=P)CF: barrier 68 ± 1 kcal/mol, reaction energy +17 ± 1 kcal/mol
- FCC1(NS)CN=CP1: barrier 72 ± 1 kcal/mol, reaction energy 0 ± 1 kcal/mol
- C/N=C\S/N=C(\P)CF: barrier 101 ± 1 kcal/mol, reaction energy +11 ± 1 kcal/mol

---

# O=COc1ccccc1.O=[O+][O-]
- O=COC1=C[C@H]2OOO[C@H]2C=C1: barrier 13 ± 1 kcal/mol, reaction energy -22 ± 1 kcal/mol
- O=C(OOO)Oc1ccccc1: barrier 25 ± 2 kcal/mol, reaction energy -56 ± 1 kcal/mol
- O=COc1cccc(OOO)c1: barrier 34 ± 2 kcal/mol, reaction energy -45 ± 1 kcal/mol
- O=COc1ccc(OOO)cc1: barrier 34 ± 2 kcal/mol, reaction energy -44 ± 1 kcal/mol

---

# C#CC=O.[SiH4]
- C=C=CO[SiH3]: barrier 32 ± 1 kcal/mol, reaction energy -46 ± 1 kcal/mol
- C=C([SiH3])C=O: barrier 41 ± 1 kcal/mol, reaction energy -51 ± 1 kcal/mol
- OC=C=C[SiH3]: barrier 51 ± 1 kcal/mol, reaction energy -27 ± 1 kcal/mol
- O=C/C=C/[SiH3]: barrier 51 ± 1 kcal/mol, reaction energy -50 ± 1 kcal/mol